CN(C)/C=C/c1ccc(Cl)cc1 with 5 partners: lowest calculated barriers found (gas phase, electronic energies; relative to separate molecules; ±4 kJ/mol)

| partner | products | barrier (kJ/mol) | reaction energy (kJ/mol) |
|---|---|---|---|
| hydrogen bromide | CN(C)C(Br)Cc1ccc(Cl)cc1 | 7 | -83 |
| phosphaethene | CN(C)[C@H]1C=C2C=CC(Cl)=C[C@H]2CP1 | 72 | -42 |
| hydrogen sulfide | CN(C)C(S)Cc1ccc(Cl)cc1 | 102 | -57 |
| phosphine | CN(C)C(P)Cc1ccc(Cl)cc1 | 162 | -61 |
| acetic acid | CC(=O)OC(Cc1ccc(Cl)cc1)N(C)C | 66 | -53 |